Calculated relative energies of isomers, kcal/mol (gas phase, electronic energies; best shapes found; ±0.7 kcal/mol)

C=C[C@H]1N=C[C@@H](C)[C@H]1NC < C=C/C=N/C=C(/C)CNC < C=CC/N=C\C(C)/C=N/C < C=CC(/C=N/C)/N=C\CC < C=C[C-]1[NH+]=C[C@@H](C)[C@H]1NC
0.0, 8.8, 14.2, 14.8, 27.3